Computed reactions, easiest found (electronic energies, gas phase; machine-learned potential, ±0.5 kcal/mol)

{
  "reactant": "NC/C=C1\\C=NC1",
  "reactions_kcal_mol": [
    {
      "product": "C=NC=C=CCN",
      "barrier": 40.7,
      "reaction_energy": 8.2,
      "type": "ring opening"
    },
    {
      "product": "[C-]#[N+]C/C=C/CN",
      "barrier": 80.1,
      "reaction_energy": -7.2
    },
    {
      "product": "C1=C(C2CN2)CN1",
      "barrier": 85.5,
      "reaction_energy": 17.6
    },
    {
      "product": "NCCC1=CN=C1",
      "barrier": 90.4,
      "reaction_energy": 32.4,
      "type": "[1,5] hydrogen shift"
    }
  ]
}